Calculated relative energies of isomers, kcal/mol (gas phase, electronic energies; best shapes found)

C=CC(=N)CNC < CNCC1=CCN1 < CN/C=C1/[CH-]C[NH2+]1
0.0, 20.8 ± 0.5, 67.3 ± 0.5

---

CB1NCS[C@@H]([C@@H](C)CF)P1 < CB1NCS[C@H](P)[C@@]1(C)CF < CB(NCSC=P)C(C)CF < CB(NCS)C(C)(C=P)CF < CBNCS/C(P)=C(\C)CF < C=NB(C)[C@](C)(CF)[C@@H](P)S
0.0, 2.8 ± 0.8, 20.4 ± 0.8, 21.8 ± 0.8, 28.9 ± 0.8, 31.6 ± 0.8

---

CC1=CCC(=O)CC1C < CC1=CCC(O)=CC1C < C[C@H]1[C@H]2C(=O)CC[C@@]12C < CC1=C(C)[C@H]2C[C@@]2(O)C1 < C/C=C(/C)C(C)C=C=O < C=C1[C@H](C)C[C@]2(O)C[C@H]12
0.0, 8.6 ± 0.4, 9.8 ± 0.4, 23.0 ± 0.4, 27.4 ± 0.4, 27.9 ± 0.4

---

C=N[C@@](Cl)(CN)[C@@H](C)O < CC(C(=O)CN)N(C)Cl < C=CC(O)(CN)N(C)Cl < C[C@H]1O[C@]1(CN)N(C)Cl
0.0, 21.7 ± 0.6, 28.7 ± 0.6, 41.8 ± 0.6